Computed reactions and their energies (gas phase, no zero-point energy; reactants and products apart; closed-shell steps only; ±2 kJ/mol)

# COCC(S)CO

| product | reaction energy (kJ/mol) |
|---|---|
| C=C(S)COC.O | 48 |
| CO/C=C\CO.S | 89 |
| COC(S)CCO | -5 |
| CO.COCC=S | 123 |
| C=O.COCCS | 89 |
| COC.OCC=S | 107 |

---

# CSCSC=S.OCCP

| product | reaction energy (kJ/mol) |
|---|---|
| CSCSCSPCCO | -113 |
| CSCS.PCCOC=S | -2 |
| CSCSC(O)SCCP | -80 |
| CSCSC(CCO)SP | -113 |
| CSCS.OCC(P)C=S | 21 |